Calculated reaction path (gas phase, electronic energies; ±0.6 kcal/mol)

C=C(N=C=CCCl)OC → COC1=N/C(=C/CCl)C1 (ring closure (ring of 4))

Start (Å)
C -1.79 0.08 0.86
C -0.75 0.89 0.69
N 0.32 0.65 -0.21
C 0.65 -0.47 -0.56
C 1.05 -1.64 -1.01
C 0.40 -2.26 -2.20
Cl -0.70 -3.61 -1.74
O -0.70 2.10 1.30
C 0.59 2.52 1.72
H -2.58 0.35 1.54
H -1.86 -0.84 0.29
H 1.82 -2.17 -0.48
H 1.13 -2.70 -2.87
H -0.21 -1.54 -2.74
H 0.45 3.50 2.17
H 1.00 1.83 2.46
H 1.28 2.60 0.88

Saddle point (Å), 26.8 kcal/mol above the start
C -1.45 0.39 -0.24
C -0.38 1.13 0.28
N 0.81 0.84 -0.31
C 0.52 -0.39 -0.65
C 0.83 -1.65 -0.83
C -0.09 -2.63 -1.46
Cl -0.78 -3.77 -0.24
O -0.50 1.96 1.31
C 0.72 2.46 1.85
H -2.35 0.22 0.32
H -1.53 0.38 -1.32
H 1.78 -2.00 -0.45
H 0.42 -3.26 -2.19
H -0.94 -2.14 -1.93
H 0.45 2.98 2.76
H 1.41 1.64 2.06
H 1.19 3.15 1.15

Product (Å), -15.9 kcal/mol from the start
C -1.12 0.14 -0.17
C -0.17 1.07 0.52
N 0.94 0.41 0.38
C 0.20 -0.61 -0.31
C 0.62 -1.76 -0.84
C -0.32 -2.68 -1.53
Cl -0.52 -4.22 -0.61
O -0.40 2.22 1.11
C 0.78 2.83 1.66
H -1.87 -0.33 0.47
H -1.57 0.51 -1.08
H 1.66 -2.03 -0.76
H 0.04 -2.97 -2.51
H -1.31 -2.25 -1.62
H 0.45 3.76 2.11
H 1.22 2.17 2.41
H 1.50 3.02 0.88

Bond lengths, start to saddle to product (Å; atoms in order): C1-C4 2.87, 2.15, 1.53